Loss of acetaldehyde: 6 computed examples (electronic energies, gas phase; products apart; closed-shell steps only; from a machine-learned potential, ±0.6 kcal/mol)

reaction energy, barrier in kcal/mol
CC(O)OC1=CC1 → CC=O.O=C1CC1: -9, 30
C[C@H](O)[C@@H]1C=NCC1 → C1=CNCC1.CC=O: 22, 47
C=COC(C)CNC → C/C=C/NC.CC=O: 4, 48
CSC(=C=C=O)C(C)O → CC=O.CSC#CC=O: 25, 54
C[C@H](O)[C@@H]1C=NCC1 → C1=NCCC1.CC=O: 15, 90
C=C(C(=O)C#COP)C(C)O → C=CC(=O)C#COP.CC=O: 18, 93